Easiest reactions found, calculated (gas phase, electronic energies; relative to separate molecules; products apart, ions in contact; closed-shell steps only)

From C=C(O)CCO.CC#C[SiH2]O
- CC#C[SiH2]OC(C)(O)CCO: barrier 130 ± 3 kJ/mol, energy change -90 ± 3 kJ/mol

From NC(N)(C=O)C[SiH3]
- N=C(N)C(O)C[SiH3]: barrier 155 ± 2 kJ/mol, energy change -26 ± 2 kJ/mol
- C=C(N)C=O.N[SiH3]: barrier 175 ± 2 kJ/mol, energy change -4 ± 2 kJ/mol
- NC1(N)CO[SiH2]C1: barrier 188 ± 2 kJ/mol, energy change -146 ± 2 kJ/mol
- N.N=C(C=O)C[SiH3]: barrier 223 ± 2 kJ/mol, energy change 46 ± 2 kJ/mol
- N[C@]1(C[SiH3])N[C@@H]1O: barrier 239 ± 2 kJ/mol, energy change 74 ± 2 kJ/mol
- NC([NH3+])([C-]=O)C[SiH3]: barrier 246 ± 2 kJ/mol, energy change 237 ± 2 kJ/mol
- N.N/C(C=O)=C\[SiH3]: barrier 250 ± 2 kJ/mol, energy change 31 ± 2 kJ/mol
- NC1(C=O)C[SiH2]N1.[H][H]: barrier 270 ± 2 kJ/mol, energy change 61 ± 2 kJ/mol

From BCC(N)O.C#COC1CO1
- C#COBCC(N)O.C1CO1: barrier 149 ± 3 kJ/mol, energy change -192 ± 3 kJ/mol
- BC[C@H](N)OC[C]O[C@@H]1CO1: barrier 259 ± 3 kJ/mol, energy change 32 ± 3 kJ/mol

From O=C1OC2=C=C(OCS2)S1
- O=C=O.S=C1C#CSCO1: barrier 6 ± 3 kJ/mol, energy change -247 ± 3 kJ/mol
- O=C1SCOC2=C1S2.[C-]#[O+]: barrier 28 ± 3 kJ/mol, energy change -207 ± 3 kJ/mol
- O=C1C#COCS1.O=C=S: barrier 42 ± 4 kJ/mol, energy change -199 ± 3 kJ/mol

From C=CCC(C)N(C)C
- C=CC.C=CN(C)C: barrier 235 ± 3 kJ/mol, energy change 74 ± 2 kJ/mol
- C=C/C=C/C.CNC: barrier 247 ± 2 kJ/mol, energy change 59 ± 2 kJ/mol
- C=C(C)CC(C)NC: barrier 451 ± 2 kJ/mol, energy change -40 ± 2 kJ/mol

From CCC(=O)OC(=O)P(C)N
- CC=C=O.CP(N)C(=O)O: barrier 173 ± 3 kJ/mol, energy change 116 ± 3 kJ/mol
- CCC(=O)OC1(O)NP1C: barrier 281 ± 3 kJ/mol, energy change 112 ± 3 kJ/mol
- CP(N)C(=O)CCC(=O)O: barrier 293 ± 3 kJ/mol, energy change -18 ± 3 kJ/mol
- CCC(=O)CP(N)C(=O)O: barrier 311 ± 3 kJ/mol, energy change 1 ± 3 kJ/mol
- C.CCC(=O)OC(=O)P=N: barrier 398 ± 3 kJ/mol, energy change 141 ± 3 kJ/mol

From N=C([O-])CO
- NC(=O)C[O-]: barrier 52 ± 1 kJ/mol, energy change 46 ± 1 kJ/mol
- [NH-]/C(O)=C\O: barrier 262 ± 1 kJ/mol, energy change 177 ± 2 kJ/mol
- N/C([O-])=C/O: barrier 267 ± 1 kJ/mol, energy change 101 ± 1 kJ/mol
- CO.N#C[O-]: barrier 270 ± 2 kJ/mol, energy change -40 ± 1 kJ/mol
- O.[O-]C1=NC1: barrier 309 ± 2 kJ/mol, energy change 109 ± 2 kJ/mol
- N=C([O-])C=O.[H][H]: barrier 400 ± 1 kJ/mol, energy change 117 ± 1 kJ/mol

From NN1CCNCCS1
- C=CSN(N)CCN: barrier 260 ± 2 kJ/mol, energy change 49 ± 2 kJ/mol
- C=NCCSN(C)N: barrier 406 ± 3 kJ/mol, energy change 62 ± 2 kJ/mol

From C=C1C(=C=O)N2CC12C
- C=C1CNC(=C=O)C1=C: barrier 249 ± 3 kJ/mol, energy change -129 ± 3 kJ/mol
- C=C1C(C)=CN=C1C=O: barrier 286 ± 9 kJ/mol, energy change -229 ± 3 kJ/mol

From C=C(Cl)CNCS
- C=C(Cl)C[NH2+]C[S-]: barrier 133 ± 2 kJ/mol, energy change 89 ± 2 kJ/mol
- C=NCC(=C)Cl.S: barrier 180 ± 2 kJ/mol, energy change 77 ± 2 kJ/mol
- C=C(C)Cl.N=CS: barrier 224 ± 2 kJ/mol, energy change 38 ± 2 kJ/mol
- C#CCNCS.Cl: barrier 307 ± 2 kJ/mol, energy change 137 ± 2 kJ/mol
- C=C=CNCS.Cl: barrier 309 ± 2 kJ/mol, energy change 123 ± 2 kJ/mol

From C=NC(C)(Cl)OCN
- C=NC(=C)OCN.Cl: barrier 118 ± 2 kJ/mol, energy change 67 ± 2 kJ/mol
- C/N=C(/C)Cl.NC=O: barrier 158 ± 2 kJ/mol, energy change -59 ± 2 kJ/mol
- C/N=C(\C)Cl.NC=O: barrier 195 ± 2 kJ/mol, energy change -35 ± 2 kJ/mol

From C=C(S)OCN.CCN=S
- C=C([S-])OCN.CC[NH+]=S: barrier 52 ± 9 kJ/mol, energy change -12 ± 9 kJ/mol
- C/C=N/SCC(S)OCN: barrier 83 ± 9 kJ/mol, energy change -169 ± 9 kJ/mol